Loss of methanol: 10 computed examples (gas phase, electronic energies; products apart; closed-shell steps only; from a machine-learned potential, ±0.6 kcal/mol)

barrier, reaction energy in kcal/mol
- CCN(/C=C\S)OC → CC/N=C/C=S.CO: 23.5, -22.1
- COC1(C)NOCC(O)=C1C → CC1=NOCC(O)=C1C.CO: 49.6, 5.2
- CC#CCNCOC → C=NCC#CC.CO: 60.5, 15.2
- CC#CCNCOC → CO.[CH]NCC#CC: 61.7, 52.2
- COCC(O)P → CO.O=CCP: 64.0, 3.8
- CO[C@]1(C)O[C@@](C)(P)SS1 → C=C1OC(C)(P)SS1.CO: 67.5, 23.6
- COC1(CCl)CC=NO1 → CO.Cl/C=C1\CC=NO1: 68.5, 23.7
- CO[C@](C)(C#N)[C@@H](O)CN → C=C(C#N)C(O)CN.CO: 72.4, 15.9
- COCCOCCN → C=COCCN.CO: 73.8, 11.4
- C/C=C/C(S)(CC)CO → C/C=C/C(=S)CC.CO: 75.8, 18.8